Calculated relative energies of isomers, kJ/mol (gas phase, electronic energies; best shapes found; ±2 kJ/mol)

| isomer | energy |
|---|---|
| NCC(Cl)C(=O)NCS | 0 |
| NCSC(=O)C(Cl)CN | 44 |
| NC[C@H](Cl)[C@]1(O)NCS1 | 99 |
| C=[NH+][C@](O)([S-])[C@@H](Cl)CN | 174 |

---

| isomer | energy |
|---|---|
| O=C=NCCOC=O | 0 |
| O=C=NC1OCCO1 | 53 |
| O=C1N=COCCO1 | 61 |
| O=CN=C1OCCO1 | 70 |
| O=CCO/C=N\C=O | 128 |
| N#COC1OCCO1 | 137 |